Loss of carbon dioxide, calculated (gas phase, no zero-point energy; closed-shell steps only; ±0.6 kcal/mol)

barrier in kcal/mol
C#CC(N=C=C)OC=O → C#C/C=N/C=C.O=C=O: 48
C#CC(N=C=C)OC=O → C=C=CN=C=C.O=C=O: 53
CC(=O)/C(=N/S)OC=O → CC(=O)/C=N/S.O=C=O: 66
CCC(C)=C=CC(=O)O → C=C=C(C)CC.O=C=O: 67